Easiest reactions found, calculated (gas phase, electronic energies; products apart, ions in contact; closed-shell steps only; machine-learned potential)

product, barrier, reaction energy (kcal/mol)

C/C(N)=C(/C)C#CN
C=C(N)C(C)=C=CN	43.4 ± 0.6	-0.7 ± 0.6
CC(=[NH2+])C(C)=C=C[NH-]	69.6 ± 0.6	27.1 ± 0.6
CC(=N)C(C)=C=CN	72.0 ± 0.6	-4.6 ± 0.6
CC(=C=C=N)C(C)N	73.8 ± 0.6	8.0 ± 0.6

CCOC(C)(N)C(=O)Cl
CCOC1(C)NC1=O.Cl	52.4 ± 0.7	40.0 ± 0.6
C/C(N)=C(\O)Cl.CC=O	53.2 ± 0.7	23.2 ± 0.6
C=C(OCC)C(=O)Cl.N	72.5 ± 0.6	18.1 ± 0.6

C=C1[SiH2]CC1(O)[SiH2]S
C=C([SiH2]O)C(=C)[SiH2]S	45.5 ± 0.6	-37.8 ± 0.6
C=C([SiH2]C)C(=O)[SiH2]S	74.7 ± 0.6	-13.5 ± 0.6

CC(C)N(C)OC(=O)P
C=NC(C)C.O=C(O)P	39.6 ± 0.6	-20.9 ± 0.6
CN=C(C)C.O=C(O)P	39.6 ± 0.6	-24.0 ± 0.6
CC(C)N(C)OC(O)=P	50.7 ± 0.6	13.1 ± 0.6
CC(C)N(C)O.O=C=P	54.1 ± 0.6	19.5 ± 0.6

NC(C=[N+]([O-])[O-])c1ccco1
NC([C]N([O-])O)c1ccco1	53.8 ± 0.8	35.0 ± 0.8
N/C=C/c1ccco1.O=N[O-]	76.1 ± 0.8	-16.8 ± 0.8

C[C@]12CO[C@H](C1)[C@@]2(C)N
CC(=N)C1(C)C[CH-][OH+]C1	68.1 ± 0.6	61.3 ± 0.6
C=C1[C@H]2C[C@]1(C)CO2.N	72.2 ± 0.6	24.2 ± 0.6
C.C[C@]12CO[C@H](C1)C2=N	94.4 ± 2.1	22.0 ± 0.6